Computed reactions, easiest found (gas phase, electronic energies; reactants and products apart; machine-learned potential)

product, barrier, reaction energy (kJ/mol)

FC(F)(Cl)CC1=CS1
FC(F)(Cl)CC=C=S	145 ± 9	-121 ± 2
FC(F)(Cl)C=C=CS	181 ± 2	-56 ± 2
C#CSCC(F)(F)Cl	248 ± 2	-43 ± 2
CC1=CC2BN2S1
Cc1cc[bH-]n[s+]1	26 ± 2	-146 ± 2  (ring opening)
CC1=CC=NBS1	109 ± 2	-247 ± 2
Bc1cc(C)sn1	246 ± 2	-95 ± 2
CC(C)=CC=O.CO/N=C(\C)N
CON(C(C)=N)C(O)C=C(C)C	58 ± 4	-17 ± 4  (addition)
CON(C(C)=N)C(C)(C)CC=O	167 ± 4	-31 ± 4  (addition)
CON(C(C)N)C(C)(C)C=C=O	239 ± 4	32 ± 4  (addition)
CC[C@H]1[C@@H](C)N=CN(C)N1C
C/C=N/C=N/C.CC/C=N/C	171 ± 3	53 ± 3  (retro-[4+2] cycloaddition)
C/C=N/C=N/C.CC/C=N\C	212 ± 3	70 ± 3  (retro-[4+2] cycloaddition)
C=N[C@@H](CC)[C@@H](C)N/C=N/C	239 ± 3	-39 ± 3
C=CC(CC)N(C)N(C)C=N	294 ± 3	75 ± 3
C=N[C@H](C)[C@H](CC)N(C)N=C	402 ± 9	82 ± 3
C=C(N)c1ccns1.S=C1C[C-]2[S+]3OC123
N/C(CC12O[S+]=C1CC2=S)=C1/C=C[N-]S1	30 ± 5	-16 ± 10
C=C([SiH3])C/C(=C\Br)COC
C=C([SiH3])CC(=C)CBr.C=O	229 ± 3	34 ± 3  (loss of formaldehyde)
C#C[SiH3].C=C(CBr)COC	274 ± 3	123 ± 3